Isomers by computed energy, kJ/mol (electronic energies, gas phase; best shapes found; from a machine-learned potential)

isomer,energy
O=NCC(S)S,0
[O-][NH+]1CC(S)S1,68 ± 2
[O-]N(S)CC=[SH+],131 ± 9

---

isomer,energy
Cc1nc(S)co1,0
CC1=NC(=S)CO1,4 ± 2
C=C1NC(=S)CO1,28 ± 2
C=C1N=C(S)CO1,63 ± 2
CC(=O)/N=C1\CS1,83 ± 2
C=C=NC(=S)CO,170 ± 2

---

isomer,energy
C[C@H](Br)[C@@]1(C)CCCP1,0
C[C@H]([C@H](C)Br)[C@@H]1CCP1,63 ± 3
C[C@H]([C@H]1CCP1)[C@H](C)Br,64 ± 3
C/C(=C\CCP)C(C)Br,82 ± 3

---

isomer,energy
CC(C)(C)C(=O)CCO,0
CC(C)(C)/C(O)=C/CO,40 ± 2
CC(C)(C)C1(O)CCO1,59 ± 2

---

isomer,energy
CC[C@@]1(O)C(=N)[C@H]2C[C@H]21,0
C/C=C1\CCC=C1NO,31 ± 3
CCC1=CCC=C1NO,33 ± 3
C=C1C=C(NO)C1CC,139 ± 3
C=C1C=C(CC)C1NO,148 ± 3
CCC1=C(NO)[C@H]2C[C@@H]12,219 ± 3

---

isomer,energy
N=C/C(CS)=N/C(=O)Cl,0
NC1SC/C1=N\C(=O)Cl,4 ± 3
N[C@H]1OC(Cl)=N[C@]12CS2,7 ± 3
NC1SC=C1/N=C(\O)Cl,41 ± 3